[1,3] hydrogen shift, calculated barrier and reaction energy (electronic energies, gas phase; closed-shell steps only; machine-learned potential)

(barrier, reaction energy; eV)
CS(=O)CC#CC(F)(F)F | C[S+](O)[CH-]C#CC(F)(F)F | 1.87 ± 0.03 | +0.81 ± 0.03
NC1(S)CC2=C1COC2 | [NH3+]C1([S-])CC2=C1COC2 | 1.39 ± 0.03 | +0.89 ± 0.03
C/C=N/BC(C)Br | C=CNBC(C)Br | 3.11 ± 0.02 | -0.24 ± 0.02
O=C1C[C@H]2COS[C@]1(Cl)S2 | OC1=C[C@H]2COS[C@]1(Cl)S2 | 3.56 ± 0.03 | +0.60 ± 0.03
NC(F)N=C=O | N/C(F)=N/C=O | 2.73 ± 0.02 | +0.27 ± 0.02
C=CCC(N)=C=NCSN | C=CCC(=N)/C=N/CSN | 2.10 ± 0.03 | -0.74 ± 0.03
CS(=O)CC#CCF | [CH2-][S+](O)CC#CCF | 2.27 ± 0.03 | +1.29 ± 0.02
CNC1NC(=S)/C1=N\O | CNC1N=C(S)/C1=N\O | 2.09 ± 0.03 | +0.48 ± 0.03
C/C(=N\[C@H](Br)C=O)[C@H](C)Cl | C/C(=N\C(Br)=C\O)C(C)Cl | 2.92 ± 0.03 | +0.15 ± 0.03
CS(=O)CC#COc1ccccc1 | [CH2-][S+](O)CC#COc1ccccc1 | 2.22 ± 0.04 | +1.25 ± 0.04